Easiest reactions found, calculated (electronic energies, gas phase; reactants and products apart; closed-shell steps only)

Reactions of CC(=C=C=O)OCCCN

| product | barrier (kcal/mol) | reaction energy (kcal/mol) |
|---|---|---|
| CC#CC=O.NCCC=O | 55.9 ± 0.7 | 19.4 ± 0.7 |
| C=C=C=C=O.NCCCO | 81.8 ± 0.7 | 33.8 ± 0.7 |
| C=C(C#CO)OCCCN | 82.0 ± 0.7 | 30.3 ± 0.7 |
| C=N.CCOC(C)=C=C=O | 93.6 ± 2.1 | 20.2 ± 0.7 |

Reactions of C=C=C[C@H]1CC[C@H](F)O1

| product | barrier (kcal/mol) | reaction energy (kcal/mol) |
|---|---|---|
| C=C=CC1CC=CO1.F | 53.7 ± 0.6 | 20.7 ± 0.6 |
| C#CC.FC1CC=CO1 | 60.5 ± 0.6 | 24.0 ± 0.6 |
| C#C/C=C\CCC(O)F | 70.4 ± 0.7 | 8.8 ± 0.6 |
| C#C/C=C/CCC(O)F | 71.8 ± 0.6 | 9.4 ± 0.6 |
| C=C=C/C=C/CC(O)F | 76.8 ± 0.6 | 7.9 ± 0.6 |
| C#C/C=C/OC(F)CC | 83.9 ± 0.6 | 15.9 ± 0.6 |
| C#C/C=C\OC(F)CC | 84.2 ± 2.1 | 16.2 ± 0.6 |
| C=C=C[C@H]1C[C@H](F)CO1 | 85.2 ± 0.7 | 9.4 ± 0.6 |
| C=C=CC(=O)CCCF | 97.5 ± 2.1 | 0.9 ± 0.6 |

Reactions of CC(O)(Cl)C#CO

| product | barrier (kcal/mol) | reaction energy (kcal/mol) |
|---|---|---|
| CC(O)=C=C=O.Cl | 27.1 ± 0.5 | -13.9 ± 0.5 |
| CC(=O)C#CO.Cl | 30.6 ± 0.5 | 4.4 ± 0.5 |
| C/C(O)=C(\Cl)[C]O | 36.3 ± 0.5 | 1.4 ± 0.5 |
| CC(Cl)=C=C(O)O | 58.2 ± 0.5 | -12.1 ± 0.5 |
| CC(O)(Cl)C=C=O | 61.9 ± 0.5 | -33.2 ± 0.5 |

Reactions of CC1=C=CN=C=C1

| product | barrier (kcal/mol) | reaction energy (kcal/mol) |
|---|---|---|
| C#C/C(C)=C\C#N | 4.1 ± 2.1 | -37.3 ± 2.1 |
| C#C/N=C\C#CC | 26.9 ± 2.1 | 2.8 ± 2.1 |

Reactions of O=C1NOC1S

| product | barrier (kcal/mol) | reaction energy (kcal/mol) |
|---|---|---|
| O=C(C=[SH+])N[O-] | 32.2 ± 2.0 | 14.2 ± 2.1 |
| O=[NH+]/C(O)=C/[S-] | 37.8 ± 0.4 | -2.4 ± 0.4 |
| O=C(C=S)NO | 38.6 ± 0.4 | -11.4 ± 0.4 |
| NOC1SC1=O | 39.0 ± 0.4 | 7.5 ± 0.4 |
| N=C=O.O=CS | 42.1 ± 2.1 | -49.8 ± 0.4 |
| OC1=NOC1S | 67.8 ± 0.4 | 7.9 ± 0.4 |

Reactions of COCC1C=C[NH+]=C1C1CC1

| product | barrier (kcal/mol) | reaction energy (kcal/mol) |
|---|---|---|
| COCC1(C2CC2)C=CC=[NH+]1 | 25.3 ± 0.8 | 4.6 ± 0.8 |

Reactions of CC1C=C(CF)C=CN1

| product | barrier (kcal/mol) | reaction energy (kcal/mol) |
|---|---|---|
| CC1CC(CF)=CC=N1 | 46.9 ± 0.6 | -1.4 ± 0.6 |
| C/C=C/C(=C\C=N)CF | 51.5 ± 0.6 | 13.1 ± 0.6 |
| CC1=CC(CF)=CCN1 | 53.2 ± 0.7 | -1.1 ± 0.6 |
| CC1=[NH+][CH-]C=C(CF)C1 | 69.9 ± 0.8 | 19.6 ± 0.6 |
| C[C@H]1[C@H]2C(CF)=CCN12 | 70.3 ± 0.7 | 21.5 ± 0.6 |
| FCC1=CCN[C@H]2C[C@@H]12 | 73.7 ± 0.6 | 18.1 ± 0.6 |
| C=C/C=C(\C=C/N)CF | 74.7 ± 0.6 | 12.8 ± 0.7 |

Reactions of C=C(O)C1CS1.CNSC

| product | barrier (kcal/mol) | reaction energy (kcal/mol) |
|---|---|---|
| C=C(O)C(CS)N(C)SC | 45.3 ± 2.1 | -15.5 ± 0.7 |
| CSN(C)C[C@H](O)[C@H]1CS1 | 54.1 ± 0.7 | -16.0 ± 0.7 |

Reactions of CCCC(CC)SC

| product | barrier (kcal/mol) | reaction energy (kcal/mol) |
|---|---|---|
| CC/C=C/CC.CS | 67.0 ± 0.6 | 22.2 ± 0.6 |
| CC/C=C\CC.CS | 73.7 ± 0.6 | 23.4 ± 0.6 |
| CCCC(S)CCC | 100.1 ± 2.1 | -0.8 ± 0.6 |

Reactions of C=C(O)COC.CNCC(N)=O

| product | barrier (kcal/mol) | reaction energy (kcal/mol) |
|---|---|---|
| C=C(COC)OC(=O)CNC.N | 35.7 ± 0.8 | 8.2 ± 0.8 |
| CNCC(N)OC/C(O)=C\OC | 66.5 ± 0.8 | 17.3 ± 0.8 |

Reactions of C=C(C)N/N=C(\CC)CO

| product | barrier (kcal/mol) | reaction energy (kcal/mol) |
|---|---|---|
| C=C(C)NN/C(=C/O)CC | 68.5 ± 0.7 | 10.4 ± 0.7 |
| C.C=C(C)/N=N/C(=C)CO | 73.5 ± 0.7 | 21.0 ± 0.7 |
| C=C(C)/N=N/[C]CO.CC | 87.0 ± 0.7 | 46.7 ± 0.7 |
| C=C(C)N/N=C\CC.C=O | 100.6 ± 0.7 | 23.8 ± 0.7 |

Reactions of C=CC(C)N(C)C#CO

| product | barrier (kcal/mol) | reaction energy (kcal/mol) |
|---|---|---|
| C[C@H]1[C@@H]2C[C@]2(O)[C]N1C | 20.6 ± 0.7 | -17.8 ± 0.6 |
| C=C[C@H]1C[C@@H](O)[C]N1C | 44.9 ± 0.7 | -20.4 ± 0.6 |
| C=CC(C)[N+](C)=C=C[O-] | 54.4 ± 0.6 | -10.4 ± 0.7 |